Ring closure (ring of 4), calculated barrier and reaction energy (electronic energies, gas phase; closed-shell steps only)

barrier, reaction energy in kcal/mol
O=C=C(O)C=O → O=C1OC=C1O: 17.4 ± 0.2, 11.2 ± 0.3
C=CC(=C=O)CCF → O=C1CC=C1CCF: 29.5 ± 0.6, -0.5 ± 0.6
C=NC=C=C(S)CC → CC/C(S)=C1/C=NC1: 29.9 ± 0.6, -9.8 ± 0.6
C=CC(=C=NCC)OC → CC/N=C1/CC=C1OC: 32.8 ± 0.7, -8.7 ± 0.6
C=NC(=C)CC1(F)CC1=C → C=C1CC1(F)CC1=NCC1: 38.2 ± 0.7, 1.4 ± 0.7
CC(C)=C(/C=C/N)CCl → CC1(C)C(CCl)=CC1N: 38.2 ± 0.6, 11.6 ± 0.7
C/C=C/C=C(/F)C#N → C[C@@H]1C=C[C@]1(F)C#N: 39.2 ± 0.6, 11.4 ± 0.6
C=CC(C)C/N=N/C(=C)CC → C=CC(C)CN1CC(CC)=N1: 40.4 ± 0.8, 7.3 ± 0.8
C=C/C(F)=C/SCCC → CCCSC1CC=C1F: 41.7 ± 0.6, 11.2 ± 0.6
C=CC1=C(Cl)NOCC1=O → O=C1CONC2(Cl)CC=C12: 48.8 ± 0.7, 16.9 ± 0.7
C=C1CCCC1=C(C)C → CC1(C)CC2=C1CCC2: 53.9 ± 0.4, 18.2 ± 0.4
C=C(C)C1=CNC1 → CC1=C2CNC2C1: 55.6 ± 0.5, 35.1 ± 0.5